Calculated reactions, lowest barriers found (gas phase, electronic energies; products apart)

{
  "reactant": "C=C[C@@](C)(S)[C@](C)(S)C#N",
  "reactions_kcal_mol": [
    {
      "product": "C/C=C(/C)S.CC(=S)C#N",
      "barrier": 37.8,
      "reaction_energy": 15.4,
      "error": 0.7
    },
    {
      "product": "C=CC(C)=S.CC(S)=C=N",
      "barrier": 50.1,
      "reaction_energy": 37.4,
      "error": 0.7
    },
    {
      "product": "C=CC(=C)S.CC(S)=C=N",
      "barrier": 60.9,
      "reaction_energy": 42.2,
      "error": 0.7
    },
    {
      "product": "C=C[C@@]1(C)SC(=N)[C@@]1(C)S",
      "barrier": 61.1,
      "reaction_energy": 1.5,
      "error": 0.7
    },
    {
      "product": "C=C[C@@](C)(S)[C@]1(C)SC1=N",
      "barrier": 65.5,
      "reaction_energy": 12.4,
      "error": 0.7
    },
    {
      "product": "C=C=C(C)S.CC(S)=C=N",
      "barrier": 74.3,
      "reaction_energy": 55.2,
      "error": 0.7
    },
    {
      "product": "C#N.C=CC(C)(S)C(C)=S",
      "barrier": 86.0,
      "reaction_energy": 21.6,
      "error": 0.7,
      "type": "loss of hydrogen cyanide"
    }
  ]
}

---

{
  "reactant": "C[C@@H]1CC[C@@H]1C(=O)N=O",
  "reactions_kcal_mol": [
    {
      "product": "CC1CC/C1=C(/[O-])[NH+]=O",
      "barrier": 48.4,
      "reaction_energy": 17.1,
      "error": 2.1,
      "type": "[1,3] hydrogen shift"
    },
    {
      "product": "CC1CC/C1=C(/O)N=O",
      "barrier": 71.7,
      "reaction_energy": -1.0,
      "error": 2.1,
      "type": "[1,3] hydrogen shift"
    }
  ]
}

---

{
  "reactant": "C#C/C(F)=N\\C(O)S",
  "reactions_kcal_mol": [
    {
      "product": "O/C=N\\C(F)=C=CS",
      "barrier": 36.8,
      "reaction_energy": -5.8,
      "error": 0.6,
      "type": "[1,5] shift of a group"
    }
  ]
}

---

{
  "reactant": "CC(=C(O)O)C(C)(Cl)Br",
  "reactions_kcal_mol": [
    {
      "product": "Br.C/C(Cl)=C(\\C)C(=O)O",
      "barrier": 8.7,
      "reaction_energy": -3.7,
      "error": 0.7,
      "type": "loss of hydrogen bromide"
    },
    {
      "product": "C/C(Br)=C(\\C)C(=O)O.Cl",
      "barrier": 12.9,
      "reaction_energy": -4.7,
      "error": 0.6,
      "type": "loss of hydrogen chloride"
    }
  ]
}

---

{
  "reactant": "C=C=C(N)N",
  "reactions_kcal_mol": [
    {
      "product": "C=CC(=N)N",
      "barrier": 40.2,
      "reaction_energy": -25.5,
      "error": 0.4,
      "type": "[1,3] hydrogen shift"
    },
    {
      "product": "C=C=C([NH-])[NH3+]",
      "barrier": 55.0,
      "reaction_energy": 43.1,
      "error": 0.4,
      "type": "[1,3] hydrogen shift"
    },
    {
      "product": "NC1=[C-]C[NH2+]1",
      "barrier": 65.6,
      "reaction_energy": 59.5,
      "error": 0.4,
      "type": "ring closure (ring of 4)"
    },
    {
      "product": "C#CC(=N)N.[H][H]",
      "barrier": 66.3,
      "reaction_energy": 28.0,
      "error": 0.4,
      "type": "loss of hydrogen"
    }
  ]
}

---

{
  "reactant": "CCOC(=O)C(=O)C1=C(N)C1",
  "reactions_kcal_mol": [
    {
      "product": "C=C([C]N)C(=O)C(=O)OCC",
      "barrier": 41.4,
      "reaction_energy": 11.5,
      "error": 0.8,
      "type": "ring opening"
    },
    {
      "product": "CCOC(=O)C(=O)C1CC1=N",
      "barrier": 48.1,
      "reaction_energy": -4.0,
      "error": 0.8
    },
    {
      "product": "C=C.NC1=C(C(=O)C(=O)O)C1",
      "barrier": 66.0,
      "reaction_energy": 18.9,
      "error": 0.8,
      "type": "loss of ethylene"
    },
    {
      "product": "CCOC=O.NC1=CC1=C=O",
      "barrier": 71.3,
      "reaction_energy": 50.4,
      "error": 0.8
    },
    {
      "product": "CCOC(=O)C(=O)C(C)=C=N",
      "barrier": 76.0,
      "reaction_energy": -22.7,
      "error": 0.8
    },
    {
      "product": "CCOC=O.N=C1CC1=C=O",
      "barrier": 76.5,
      "reaction_energy": 28.0,
      "error": 0.8
    }
  ]
}